Calculated reaction path (electronic energies, gas phase; ±0.8 kcal/mol)

C[C@]1(O)C(C(F)=S)=C2O[C@H]1[SiH2]2 → CC(=O)C1OC(=C=C(F)S)[SiH2]1

Start (Å)
C -1.7 0.9 0.7
C -0.4 0.6 0.1
O -0.0 1.4 -1.0
C -0.2 -0.9 -0.3
C -0.4 -1.5 -1.6
F 0.2 -2.7 -1.7
S -1.4 -0.9 -2.7
C 0.7 -1.4 0.7
O 0.5 -0.6 1.8
C 0.8 0.6 1.1
Si 2.3 -0.4 0.4
H -1.7 2.0 0.9
H -2.5 0.8 -0.0
H -1.9 0.4 1.6
H -0.7 1.2 -1.7
H 0.8 1.5 1.8
H 2.8 -0.3 -1.0
H 3.3 -0.6 1.4

Saddle point (Å), 25.5 kcal/mol above the start
C -1.7 0.9 0.6
C -0.2 0.8 0.1
O 0.1 1.3 -1.0
C -0.2 -1.3 -0.2
C -0.7 -1.7 -1.4
F -0.9 -3.0 -1.5
S -1.4 -0.7 -2.6
C 0.9 -1.2 0.6
O 0.6 -0.5 1.8
C 0.9 0.7 1.2
Si 2.4 -0.1 0.4
H -1.9 2.0 0.7
H -2.3 0.5 -0.2
H -1.8 0.3 1.5
H -0.6 0.9 -1.7
H 0.9 1.6 1.9
H 2.9 0.2 -1.0
H 3.5 -0.3 1.4

Product (Å), -23.8 kcal/mol from the start
C -1.1 2.2 0.3
C 0.3 2.2 0.9
O 0.9 3.2 1.2
C -0.2 -2.1 -0.3
C -0.7 -3.2 -0.8
F -0.3 -4.4 -0.3
S -1.8 -3.4 -2.2
C 0.4 -1.0 0.2
O -0.1 -0.2 1.2
C 0.9 0.9 1.3
Si 1.9 0.1 -0.1
H -1.3 3.3 0.0
H -1.1 1.6 -0.6
H -1.8 1.8 0.9
H -1.9 -2.0 -2.3
H 1.3 0.9 2.2
H 2.0 0.8 -1.4
H 3.2 -0.5 0.3

Bond lengths, start to saddle to product (Å; atoms in order): C2–C4 1.55, 2.15, 4.53; O3–H15 0.97, 1.02, 6.90; S7–H15 2.47, 2.02, 1.34